Computed reactions and barriers (gas phase, no zero-point energy; products apart; closed-shell steps only)

reactant: C[C:2](N=[CH2:1])(NN)[CH2:3][OH:4]
product: C/[C:2](=N/[CH3:1])NN.[CH2:3]=[O:4]
bonds: broken C2–C3, O4–H5; formed C1–H5
reaction energy: 0.51 ± 0.02 eV
barrier: 2.32 ± 0.02 eV

reactant: CC(C[OH:3])(NN)[N:2]=[CH2:1]
product: CC1(NN)C[O:3][CH2:1][NH:2]1
bonds: broken O3–H4; formed C1–O3, N2–H4
reaction energy: -0.32 ± 0.02 eV
barrier: 2.67 ± 0.02 eV

reactant: C=N[C:1](CO)([CH3:2])[NH:3]N
product: C=N[C:1](CO)=[CH2:2].N[NH2:3]
bonds: broken C1–N3, C2–H4; formed N3–H4
reaction energy: 1.03 ± 0.02 eV
barrier: 2.95 ± 0.03 eV

reactant: C=N[C:1](C)(NN)[CH2:2][OH:3]
product: C=N[CH:1](C)NN.[CH2:2]=[O:3]
bonds: broken C1–C2, O3–H4; formed C1–H4
reaction energy: 0.86 ± 0.02 eV
barrier: 4.15 ± 0.02 eV

* * *

reactant: CO[C@@:1](C)([CH2:2][SiH3:3])[O:4][C@@H](C)CN
product: CC(CN)[O:4][SiH3:3].CO[C:1](C)=[CH2:2]
bonds: broken C1–O4, C2–Si3; formed Si3–O4
reaction energy: -0.17 ± 0.03 eV
barrier: 1.44 ± 0.03 eV

reactant: C[C@H](CN)O[C@@:2](C[SiH3])([O:1]C)[CH3:3]
product: CC(CN)O[C:2](C[SiH3])=[CH2:3].C[OH:1]
bonds: broken O1–C2, C3–H4; formed O1–H4
reaction energy: 0.90 ± 0.03 eV
barrier: 2.71 ± 0.03 eV

reactant: C[C@H](CN)[O:4][C@@:3](C)(C[SiH3])[O:2][CH3:1]
product: CC(CN)[O:4][CH3:1].C[C:3](C[SiH3])=[O:2]
bonds: broken C1–O2, C3–O4; formed C1–O4
reaction energy: 0.30 ± 0.03 eV
barrier: 3.35 ± 0.03 eV

reactant: CO[C@@:1](C[SiH3])([CH3:2])[O:3][C@H](C)CN
product: CO[C@H:1](C[SiH3])[CH2:2][O:3][C@H](C)CN
bonds: broken C1–O3, C2–H4; formed C1–H4, C2–O3
reaction energy: 0.49 ± 0.03 eV
barrier: 4.20 ± 0.03 eV

reactant: CO[C@@](C)(C[SiH3])O[C@@H:1](C)[CH2:2][NH2:3]
product: COC(C)(C[SiH3])O[CH2:1]C.[CH2:2]=[NH:3]
bonds: broken C1–C2, N3–H4; formed C1–H4
reaction energy: 1.14 ± 0.03 eV
barrier: 4.73 ± 0.03 eV

* * *

reactant: N[CH:1]1O[N:2]1C(=O)Cl
product: [NH2+]=[CH:1]O/[N:2]=C(\[O-])Cl
bonds: broken C1–N2
reaction energy: -0.11 ± 0.02 eV
barrier: 0.42 ± 0.02 eV

reactant: N[CH:1]1O[N:2]1C(=O)Cl
product: [NH2+]=[CH:1]O/[N:2]=C(/[O-])Cl
bonds: broken C1–N2
reaction energy: -0.03 ± 0.02 eV
barrier: 0.61 ± 0.02 eV

reactant: N[CH:1]1[O:2][N:3]1C(=O)Cl
product: N[C:1](=[O:2])[NH:3]C(=O)Cl
bonds: broken C1–H4, O2–N3; formed N3–H4
reaction energy: -3.37 ± 0.02 eV
barrier: 1.71 ± 0.09 eV